[1,6] hydrogen shift, calculated (gas phase, no zero-point energy; closed-shell steps only)

(reaction energy; kcal/mol)
CCC(=N)/C(C#CO)=C(/C)S → CCC(=[NH2+])/C(C#C[O-])=C(/C)S: 1.3 ± 0.8
C#CC(=S)[C@]1(C)C=NC[C@@H]1F → C=C=C([S-])[C@]1(C)C=[N+]=C[C@@H]1F: 37.0 ± 2.1
N=CC(=S)ONP → N/C=C(/[S-])O[NH+]=P: 21.1 ± 2.1
CC#CC/C([O-])=C\C(C)=O → [CH2-]C#CCC(=O)CC(C)=O: 31.0 ± 0.5
CC/C(N)=C(\C)NC#N → CC/C([NH-])=C(\C)NC#[NH+]: 54.4 ± 0.7
CC1N=C1C(Cl)=C=CCC=S → CC1[NH+]=C1C(Cl)=C=C/C=C/[S-]: 33.3 ± 0.8
CO/C=C(C)\C=C/Cl → C=[O+][CH-]/C(C)=C\CCl: 41.2 ± 2.1
C=C/N=C(/CC)NN → C/C=N/[C-](CC)[NH+]=N: 9.0 ± 0.6
CC(CCN(C)C)P(=O)(O)O → C=[N+](C)CCC(C)[PH]([O-])(O)O: 85.5 ± 0.8